Calculated reactions (electronic energies, gas phase; relative to the pair in contact; ±0.8 kcal/mol)

C=CCCC#N.C=[N+]([O-])[O-]
- N#CCCC([O-])CCN=O: barrier 24.1 kcal/mol
- C=CC[CH-]C#N.C[N+](=O)[O-]: barrier 24.8 kcal/mol


C=[N+]([O-])[O-].CC(=O)/C=C/S(C)(=O)=O
- C/C=C/C(C)=O.C=[N+]([O-])OS(=O)[O-]: barrier 50.7 kcal/mol